Computed reactions and their energies (electronic energies, gas phase; relative to separate molecules; products apart, ions in contact; closed-shell steps only; machine-learned potential)

C=C(C)C(C)[O:1][CH:2](C)[CH3:3]>>C=C(C)C(C)[OH:1].C[CH:2]=[CH2:3]
broken O1-C2, C3-H4; formed O1-H4
ΔE = 76 ± 2 kJ/mol

CC(C)OC(C)[C:2](=[CH2:1])[CH3:3]>>CC(C)OC(C)[C:2]#[CH:1].[CH4:3]
broken C1-H4, C2-C3; formed C3-H4
ΔE = 154 ± 2 kJ/mol

* * *

C1C2C[N:3](S[CH2:1]O2)[O:2]1>>C(C1C[N:3]=S=[CH:1]O1)[OH:2]
broken C1-H4, O2-N3; formed O2-H4
ΔE = -47 ± 2 kJ/mol

C1C2OC[S:4][N:3]1[O:2][CH2:1]2>>C(C1OC[S:4][CH2:1]1)[N:3]=[O:2]
broken C1-O2, N3-S4; formed C1-S4
ΔE = 6 ± 2 kJ/mol

C1SN2C[CH:2]([O:1]1)[CH2:3]O2>>C(SN1C[CH:2]=[CH:3]O1)[OH:1]
broken O1-C2, C3-H4; formed O1-H4
ΔE = 22 ± 2 kJ/mol

C1SN2OC[CH:2]([O:1]1)[CH2:3]2>>C(SN1OC[CH:2]=[CH:3]1)[OH:1]
broken O1-C2, C3-H4; formed O1-H4
ΔE = 25 ± 2 kJ/mol

* * *

C/[C:1](=N/[OH2+:2])[F:3]>>C[C:1]#[N+][OH:2].[FH:3]
broken C1-F3, O2-H4; formed F3-H4
ΔE = -15 ± 1 kJ/mol

F/[C:1]([CH3:2])=[N:3]\[OH2+:4]>>F/[C:1](=[N:3]\[CH3:2])[OH2+:4]
broken C1-C2, N3-O4; formed C1-O4, C2-N3
ΔE = -78 ± 2 kJ/mol

C/[C:1](=[N:2]/[OH2+:3])[F:4]>>C[C:1]#[N+:2][F:4].[OH2:3]
broken C1-F4, N2-O3; formed N2-F4
ΔE = 146 ± 2 kJ/mol

* * *

O=CS[N:4]=[CH2:3].SNC(C#[CH:1])=[O:2]>>O=CS[N:4]1[CH:1]=C=C(NS)[O:2][CH2:3]1
formed C1-N4, O2-C3
ΔE = 33 ± 3 kJ/mol

C=NS[CH:3]=O.SNC(C#[CH:1])=[O:2]>>C=NS[C:3](=O)[CH:1]=C=C(NS)[OH:2]
broken C3-H4; formed C1-C3, O2-H4
ΔE = -31 ± 3 kJ/mol

O=CSN=[CH2:3].SNC(C#[CH:1])=[O:2]>>O=CS/N=[CH:3]\[O:2]C(=C=[CH2:1])NS
broken C3-H4; formed C1-H4, O2-C3
ΔE = -13 ± 3 kJ/mol

* * *

Br[C:2](NON1OO1)=[O:1].O[C@H]1C[C@H]([OH:3])C1>>O[C@H]1C[C@H]([O:3][C@@:2](Br)(NON2OO2)[OH:1])C1
broken O3-H4; formed O1-H4, C2-O3
ΔE = -14 ± 4 kJ/mol

* * *

CC(C)C/C=[N:1]/[OH2+:2]>>CC(C)C/C=[NH+:1]/[OH:2]
broken O2-H3; formed N1-H3
ΔE = -102 ± 2 kJ/mol